Calculated barriers (gas phase, electronic energies; closed-shell steps only)

reactant: CO[C@H:1]1COC(=S)[C@:2]1(C)[F:3]
product: CO[C:1]1=[C:2](C)C(=S)OC1.[FH:3]
bonds: broken C1-H4, C2-F3; formed F3-H4
barrier: 63 ± 1 kcal/mol

reactant: CO[C@H]1COC(=S)[C@:1]1([CH3:2])[F:3]
product: COC1COC(=S)[C:1]1=[CH2:2].[FH:3]
bonds: broken C1-F3, C2-H4; formed F3-H4
barrier: 65 ± 1 kcal/mol

reactant: CO[C@@H]1[C@@](C)(F)C(=[S:3])[O:2][CH2:1]1
product: CO[C@@H]1[C@@](C)(F)C(=[O:2])[S:3][CH2:1]1
bonds: broken C1-O2; formed C1-S3
barrier: 81 ± 2 kcal/mol

reactant: CO[C@@H]1[C@@](C)(F)[C:3](=S)[O:2][CH2:1]1
product: CO[C@H]([C@@](C)(F)[CH:3]=S)[CH:1]=[O:2]
bonds: broken C1-H4, O2-C3; formed C3-H4
barrier: 82 ± 1 kcal/mol

reactant: CC(C)[CH2:3]/N=C\[O:2][CH3:1]
product: CC(C)/[CH:3]=N/C=[O:2].[CH4:1]
bonds: broken C1-O2, C3-H4; formed C1-H4
barrier: 69 ± 1 kcal/mol

reactant: CC(C)[CH2:3]/N=C\[O:2][CH3:1]
product: CC(C)/[CH:3]=N\C=[O:2].[CH4:1]
bonds: broken C1-O2, C3-H4; formed C1-H4
barrier: 72 ± 1 kcal/mol

reactant: C/C=[N:1]\[C@:2]1(S)C[C@@H:3]1[OH:4]
product: C[CH-]/[NH+:1]=[C:2](\S)C[CH:3]=[O:4]
bonds: broken C2-C3, O4-H5; formed N1-H5
barrier: 25 ± 1 kcal/mol

reactant: C/[CH:1]=N\[C@:2]1(S)C[C@@H:3]1[OH:4]
product: C[CH2:1]/N=[C:2](\S)C[CH:3]=[O:4]
bonds: broken C2-C3, O4-H5; formed C1-H5
barrier: 45 ± 1 kcal/mol

reactant: C/C=N\[C@:1]1([SH:2])C[C@@H:3]1O
product: C/C=N\[C:1](C[CH2:3]O)=[S:2]
bonds: broken C1-C3, S2-H4; formed C3-H4
barrier: 53 ± 1 kcal/mol

reactant: O[C@H:3]1C[C@@:2]1(S)/N=C\[CH3:1]
product: O[CH2:3]C/[C:2](S)=N/C=[CH2:1]
bonds: broken C1-H4, C2-C3; formed C3-H4
barrier: 58 ± 1 kcal/mol

reactant: COc1ccc([CH:3]2[CH:1]=[N:2]2)cc1
product: COc1ccc([CH2:3][C:1]#[N:2])cc1
bonds: broken C1-H4, N2-C3; formed C3-H4
barrier: 36 ± 2 kcal/mol

reactant: COc1ccc([CH:3]2[CH:1]=[N:2]2)cc1
product: COc1ccc([CH:3]=[C:1]=[NH:2])cc1
bonds: broken C1-H4, N2-C3; formed N2-H4
barrier: 44 ± 1 kcal/mol

reactant: COc1ccc([CH:3]2[CH:1]=[N:2]2)[cH:4]c1
product: COC1=C[CH2:4]/C(=[CH:3]\[C:1]#[N:2])C=C1
bonds: broken C1-H5, N2-C3; formed C4-H5
barrier: 48 ± 2 kcal/mol

reactant: C1=NC1[c:1]1cc[c:2](O[CH3:3])cc1
product: C1=N[C@@H]1[C@@H:1]1C=C[C@@:2]2(C=C1)O[CH2:3]2
bonds: broken C3-H4; formed C1-H4, C2-C3
barrier: 94 ± 1 kcal/mol

reactant: CB/[CH:1]=[C:2](\COC[OH:3])NO
product: CB[CH2:1][C:2]1(NO)COC[O:3]1
bonds: broken O3-H4; formed C1-H4, C2-O3
barrier: 48 ± 1 kcal/mol

reactant: CB/C=C(\C[O:1][CH2:2][OH:3])NO
product: CB/C=C(\C[OH:1])NO.[CH2:2]=[O:3]
bonds: broken O1-C2, O3-H4; formed O1-H4
barrier: 51 ± 1 kcal/mol

reactant: COC(=O)[CH2:1]/C=[C:2](/[O-])[F:3]
product: CO/C([O-])=[CH:1]/C=[C:2]=O.[FH:3]
bonds: broken C1-H4, C2-F3; formed H4-F3
barrier: 22 ± 1 kcal/mol

reactant: OB(O)[CH:3]1[CH:1]=[N:2]1
product: OB(O)[CH2:3][C:1]#[N:2]
bonds: broken C1-H4, N2-C3; formed C3-H4
barrier: 39 ± 2 kcal/mol

reactant: OB(O)[CH:2]1N=[CH:1]1
product: OB(O)[CH2:2][N+]#[C-:1]
bonds: broken C1-C2, C1-H3; formed C2-H3
barrier: 40 ± 1 kcal/mol

reactant: O[B:3](C1[CH:1]=[N:2]1)[OH:4]
product: O[B:3]1[C@@H]2[C@H:1]([OH:4])[N:2]21
bonds: broken B3-O4; formed C1-O4, N2-B3
barrier: 58 ± 1 kcal/mol

reactant: C/C=N/P(C)[NH:1][CH2:2][Cl:3]
product: C/C=N/P(C)[N:1]=[CH2:2].[ClH:3]
bonds: broken N1-H4, C2-Cl3; formed Cl3-H4
barrier: 30 ± 1 kcal/mol

reactant: C/[CH:1]=N/[P:2](C)[NH:3][CH2:4]Cl
product: C[CH2:1]/N=[P:2]/C.Cl[CH:4]=[NH:3]
bonds: broken P2-N3, C4-H5; formed C1-H5
barrier: 54 ± 1 kcal/mol

reactant: C/[CH:1]=[N:2]/[P:3](C)NCCl
product: C[C:1]#[N:2].C[PH:3]NCCl
bonds: broken C1-H4, N2-P3; formed P3-H4
barrier: 66 ± 2 kcal/mol

reactant: CP(NCCl)/[N:2]=C/[CH3:1]
product: CP(NCCl)[NH:2]C=[CH2:1]
bonds: broken C1-H3; formed N2-H3
barrier: 67 ± 1 kcal/mol